Calculated reactions and barriers (electronic energies, gas phase; relative to separate molecules; products apart, ions in contact; closed-shell steps only)

CC[CH:1]1C=NC=C(C)[O:2]1 → CC/[CH:1]=C\N=C/C(C)=[O:2] (ring opening): broken C1–O2; activation energy 32.5 ± 0.6 kcal/mol   energy change 9.4 ± 0.6 kcal/mol

CC[CH:1]1C=NC=[C:2](C)O1 → CC[C:1]1=CN=C[CH:2](C)O1 ([1,5] hydrogen shift): broken C1–H3; formed C2–H3; activation energy 47.5 ± 0.7 kcal/mol   energy change -0.1 ± 0.6 kcal/mol

CC1=[CH:3]N=C[CH:2]([CH2:1]C)[O:4]1 → CC([CH2:3]/N=C\[CH:2]=[CH:1]\C)=[O:4] (rearrangement): broken C1–H5, C2–O4; formed C3–H5; activation energy 60.8 ± 0.7 kcal/mol   energy change 3.8 ± 0.6 kcal/mol

C[CH2:1][CH:2]1C=NC=[C:3](C)O1 → C[CH2:1][C:3]1(C)C=NC=[CH:2]O1 ([1,5] shift of a group): broken C1–C2; formed C1–C3; activation energy 64.7 ± 2.1 kcal/mol   energy change 1.6 ± 0.7 kcal/mol

CCC1OC([CH3:2])=CN=[CH:1]1 → CCC1OC(=[CH2:2])C=N[CH2:1]1 ([1,5] hydrogen shift): broken C2–H3; formed C1–H3; activation energy 66.7 ± 0.6 kcal/mol   energy change 1.5 ± 0.6 kcal/mol

CC[CH:1]1O[C:3](C)=CN=[CH:2]1 → CC[C@@:1]12O[C@:3]1(C)C=N[CH2:2]2 (rearrangement): broken C1–H4; formed C1–C3, C2–H4; activation energy 67.8 ± 0.6 kcal/mol   energy change 7.8 ± 0.7 kcal/mol

C#CBC(CC)C1=C[CH2:1][CH2:2]1 → C#CBC(CC)C(C=[CH2:1])=[CH2:2] (ring opening): broken C1–C2; activation energy 37.6 ± 0.7 kcal/mol   energy change -7.1 ± 0.7 kcal/mol

CN/C(C)=C/CC(C)[NH:1][CH2:2][F:3] → CN/C(C)=C/CC(C)[N:1]=[CH2:2].[FH:3] (loss of hydrogen fluoride): broken N1–H4, C2–F3; formed F3–H4; activation energy 38.9 ± 0.8 kcal/mol   energy change 14.7 ± 0.8 kcal/mol

CN/C(C)=C/[CH2:1][CH:2](C)[NH:3]CF → C/[CH:2]=[N:3]/CF.CN/C(C)=C/[CH3:1] (fragmentation): broken C1–C2, N3–H4; formed C1–H4; activation energy 98.0 ± 0.8 kcal/mol   energy change 19.8 ± 0.8 kcal/mol

C=C=[C:1]=C1CO[P:2]([CH3:3])[NH:4]1 → C=C=[CH:1]C(CO[P:2]=[CH2:3])=[NH:4] (rearrangement): broken P2–N4, C3–H5; formed C1–H5; activation energy 55.7 ± 0.7 kcal/mol   energy change 18.8 ± 0.6 kcal/mol

CP1NC(=C=C=[CH2:1])[CH2:2]O1 → CP1NC(C#C[CH3:1])=[CH:2]O1 ([1,5] hydrogen shift): broken C2–H3; formed C1–H3; activation energy 56.7 ± 0.6 kcal/mol   energy change -12.4 ± 0.6 kcal/mol

C=C=C=C1CO[P:1]([CH3:2])[NH:3]1 → C=C=C=C(CO[P:1]=[CH2:2])[NH2:3] (rearrangement): broken P1–N3, C2–H4; formed N3–H4; activation energy 62.5 ± 0.6 kcal/mol   energy change 27.3 ± 0.6 kcal/mol

C=C=C=C1CO[P:1]([CH3:2])[NH:3]1 → C=C=C=C1CO[P:1]=[N:3]1.[CH4:2] (loss of methane): broken P1–C2, N3–H4; formed C2–H4; activation energy 75.6 ± 0.6 kcal/mol   energy change 14.3 ± 0.6 kcal/mol

CC1[C@H](O)[C@H]1[OH:3].O=[C:1]1CC(F)[CH2:2]1 → C[C@@H]1[C@H](O)[C@H]1[O:3][C:1](=O)C[C@H](F)[CH3:2] (two become one): broken C1–C2, O3–H4; formed C1–O3, C2–H4; activation energy 51.3 ± 0.8 kcal/mol   energy change -41.9 ± 0.8 kcal/mol

OC[N+]#CC[CH:1]1[CH2:2][CH2:3]1 → OC[N+]#CC[CH2:1][CH:3]=[CH2:2] (rearrangement): broken C1–C2, C3–H4; formed C1–H4; activation energy 71.3 ± 0.6 kcal/mol   energy change -6.1 ± 0.6 kcal/mol

O[CH2:2][N+:1]#CCC1CC1 → [OH+]=[CH:2][NH:1][C]CC1CC1 ([1,2] hydrogen shift): broken C2–H3; formed N1–H3; activation energy 91.2 ± 0.6 kcal/mol   energy change 52.2 ± 2.1 kcal/mol

CCOC[C:1]#C[CH2:2][S:3][CH3:4] → CCOC[CH:1]=C=[CH2:2].[S:3]=[CH2:4] (fragmentation): broken C2–S3, C4–H5; formed C1–H5; activation energy 44.8 ± 0.6 kcal/mol   energy change 25.7 ± 0.6 kcal/mol

CSC[C:4]#C[CH2:3][O:2][CH2:1]C → CSC[CH:4]=C=[CH2:3].C[CH:1]=[O:2] (loss of acetaldehyde): broken C1–H5, O2–C3; formed C4–H5; activation energy 47.3 ± 0.6 kcal/mol   energy change 2.0 ± 0.6 kcal/mol

CC[O:1][CH2:2]C#C[CH2:3]SC → CC[OH:1].CS[CH:3]=C=C=[CH2:2] (loss of ethanol): broken O1–C2, C3–H4; formed O1–H4; activation energy 67.9 ± 0.6 kcal/mol   energy change 18.2 ± 0.7 kcal/mol

CCO[CH2:1]C#C[CH2:2][S:3]C → CCO[CH:1]=C=C=[CH2:2].C[SH:3] (loss of methanethiol): broken C1–H4, C2–S3; formed S3–H4; activation energy 68.2 ± 0.6 kcal/mol   energy change 24.9 ± 0.7 kcal/mol

C=CN1[C@](Br)([C@H](C)NC)[S:2][NH:1]1 → C=C[N+]([C@](Br)([C@H](C)NC)[S-:2])=[NH:1] (ring opening): broken N1–S2; activation energy 29.9 ± 2.1 kcal/mol   energy change 5.7 ± 0.8 kcal/mol

C=C[N:1]1[NH:2][S:3][C@@:4]1(Br)[C@H](C)NC → C=C[N:1]=[NH:2].CNC(C)[C:4](Br)=[S:3] (retro-[2+2] cycloaddition): broken N1–C4, N2–S3; activation energy 33.7 ± 2.1 kcal/mol   energy change 2.2 ± 0.8 kcal/mol

C=CN1N[S:1][C@@:2]1(Br)[C@H](C)NC → C=C/[N+](N[S-:1])=[C:2](\Br)C(C)NC (ring opening): broken S1–C2; activation energy 35.0 ± 2.2 kcal/mol   energy change 17.8 ± 0.8 kcal/mol

C[C@@H]([C@]1(Br)SNN1[CH:2]=[CH2:1])[NH:3]C → C[C@H]1[C@]2(Br)SNN2[C@@H:2]([CH3:1])[N:3]1C (rearrangement): broken N3–H4; formed C1–H4, C2–N3; activation energy 74.9 ± 0.8 kcal/mol   energy change 6.9 ± 0.8 kcal/mol

O=[C:1]=C(Br)[C@@:2]12CC[C@@H:3]1[O:4]2 → O=[C:1]1C(Br)=[C:2]1CC[CH:3]=[O:4] (rearrangement): broken C2–C3, C2–O4; formed C1–C2; activation energy 33.1 ± 0.6 kcal/mol   energy change -12.9 ± 0.6 kcal/mol

O=C=C(Br)[C@:1]12[CH2:2]C[C@H:3]1[O:4]2 → O=C=C(Br)[C:1]([CH:3]1C[CH2:2]1)=[O:4] (rearrangement): broken C1–C2, C3–O4; formed C2–C3; activation energy 47.0 ± 0.6 kcal/mol   energy change -31.4 ± 0.6 kcal/mol

O=C=C(Br)[C@@:1]12[C@@H](C[CH2:2]1)[O:3]2 → O=C=C(Br)[C:1]1=[CH:2]CC1[OH:3] (rearrangement): broken C1–O3, C2–H4; formed O3–H4; activation energy 55.4 ± 0.7 kcal/mol   energy change -13.9 ± 0.6 kcal/mol

O=C=C(Br)[C@@]12C[CH2:1][C@@H:2]1[O:3]2 → O=C=C(Br)C1([OH:3])C[CH:1]=[CH:2]1 (rearrangement): broken C1–H4, C2–O3; formed O3–H4; activation energy 65.0 ± 0.6 kcal/mol   energy change -9.0 ± 0.6 kcal/mol

O=C=C(Br)[C@@:1]12[CH2:2][CH2:3][C@@H:4]1[O:5]2 → O=C=C(Br)[C:1]([CH2:4][CH:3]=[CH2:2])=[O:5] (rearrangement): broken C1–C2, C3–H6, C4–O5; formed C4–H6; activation energy 67.5 ± 0.6 kcal/mol   energy change -33.1 ± 0.6 kcal/mol

C=C1NC[C@H:1]2[C@@H:2]([Br:3])[C@@:4]12CO → C=C1NC[CH:1]=[CH:2][C:4]1(CO)[Br:3] (rearrangement): broken C1–C4, C2–Br3; formed Br3–C4; activation energy 35.8 ± 2.1 kcal/mol   energy change -7.9 ± 0.7 kcal/mol

OC[C@]12C(=[CH2:1])[NH:2]C[C@H]1[C@H]2Br → OC[C@]12C([CH3:1])=[N:2]C[C@H]1[C@H]2Br ([1,3] hydrogen shift): broken N2–H3; formed C1–H3; activation energy 65.1 ± 0.7 kcal/mol   energy change -6.2 ± 0.7 kcal/mol

OC[C@:6]12C(=[CH2:1])N[CH2:2][C@H:3]1[C@H:4]2[Br:5] → OC[c:6]1c([CH3:1])[nH+][cH:2][cH:3][cH:4]1.[Br-:5] (loss of bromide): broken C2–H7, C3–C6, C4–Br5; formed C1–H7; activation energy 71.8 ± 0.7 kcal/mol   energy change -27.9 ± 0.7 kcal/mol

OC[C@]12C(=[CH2:1])[NH:2]C[C@H]1[C@H]2Br → OC[C@]12C(=[CH-:1])[NH2+:2]C[C@H]1[C@H]2Br ([1,3] hydrogen shift): broken C1–H3; formed N2–H3; activation energy 78.2 ± 0.7 kcal/mol   energy change 66.2 ± 0.7 kcal/mol

C=C1NC[C@H]2[C@@H](Br)[C@@:1]12[CH2:2][OH:3] → C=C1NC[C@H]2[C@@H](Br)[C@@H:1]12.[CH2:2]=[O:3] (loss of formaldehyde): broken C1–C2, O3–H4; formed C1–H4; activation energy 92.5 ± 0.7 kcal/mol   energy change 22.7 ± 0.7 kcal/mol

C=C1[C@@]2(CO)[C@@H](Br)[C@H:3]2[CH2:2][NH:1]1 → C=C([C@@]1(CO)[C@@H](Br)[CH2:3]1)[N:1]=[CH2:2] (rearrangement): broken N1–H4, C2–C3; formed C3–H4; activation energy 115.9 ± 0.7 kcal/mol   energy change 19.5 ± 0.7 kcal/mol

CC1=C(C)[CH2:2]N1/C(C)=[CH:1]/C → CC1=[CH:2]/[N+](=C(/C)[CH2:1]C)[C-]1C ([1,4] hydrogen shift): broken C2–H3; formed C1–H3; activation energy 72.7 ± 0.7 kcal/mol   energy change 37.1 ± 0.7 kcal/mol

C/C=C(\C)[N:1]1CC(C)=C1[CH3:2] → C/C=C(\C)[NH+:1]1CC(C)=C1[CH2-:2] ([1,3] hydrogen shift): broken C2–H3; formed N1–H3; activation energy 76.7 ± 0.7 kcal/mol   energy change 49.0 ± 0.7 kcal/mol

C(OC1=[C:2]=NCC1)=[CH2:1] → C1=[O+][C-]2CCN=[C:2]2[CH2:1]1 (ring closure (ring of 5)): formed C1–C2; activation energy 7.0 ± 2.1 kcal/mol   energy change -31.9 ± 2.1 kcal/mol

C(O[C:2]1=[C:3]=NCC1)=[CH2:1] → C1=[CH:1][C:2]2(CCN=[CH:3]2)O1 (rearrangement): broken C1–H4; formed C1–C2, C3–H4; activation energy 21.1 ± 2.1 kcal/mol   energy change -55.2 ± 2.1 kcal/mol

C=CO[C:1]1=C=[N:2][CH2:3]C1 → C=CO[C:1]1(C#[N:2])C[CH2:3]1 ([1,3] shift of a group): broken N2–C3; formed C1–C3; activation energy 22.7 ± 2.1 kcal/mol   energy change -55.8 ± 2.1 kcal/mol

C=CO[C:1]1=[C:2]=NC[CH2:3]1 → C=CO/[CH:1]=[CH:3]/C[N+]#[C-:2] (rearrangement): broken C1–C2, C3–H4; formed C1–H4; activation energy 47.4 ± 2.1 kcal/mol   energy change -43.0 ± 2.1 kcal/mol